Computed reactions and their energies (gas phase, electronic energies; reactants and products apart; closed-shell steps only; ±0.8 kcal/mol)

BrC1C[CH:2]=[CH:1]1.CC(F)(CCl)[PH2:3]>>C[C@@](F)(CCl)[PH:3][C@@H:2]1C[C@H](Br)[CH2:1]1
broken P3–H4; formed C1–H4, C2–P3
ΔE = -31.7 kcal/mol

BrC1C[CH:2]=[CH:1]1.CC(F)(CCl)[PH2:3]>>C[C@@](F)(CCl)[PH:3][C@@H:1]1[C@@H](Br)C[CH2:2]1
broken P3–H4; formed C1–P3, C2–H4
ΔE = -31.3 kcal/mol

BrC1C[CH:2]=[CH:1]1.CC(F)(CCl)[PH2:3]>>C[C@@](F)(CCl)[PH:3][C@H:1]1[C@@H](Br)C[CH2:2]1
broken P3–H4; formed C1–P3, C2–H4
ΔE = -31.5 kcal/mol

BrC1C[CH:2]=[CH:1]1.CC(F)(P)[CH2:3]Cl>>C[C@@](F)(P)[C@@H:3](Cl)[C@@H:2]1C[C@@H](Br)[CH2:1]1
broken C3–H4; formed C1–H4, C2–C3
ΔE = -30.0 kcal/mol


C=CN(C=C)[OH:1].OC1NS[CH:3]=[CH:2]1>>C=CN(C=C)[O:1][C@H:3]1SN[C@H](O)[CH2:2]1
broken O1–H4; formed O1–C3, H4–C2
ΔE = -17.5 kcal/mol

C=CN(O)[CH:2]=[CH2:1].O[CH:3]1C=[CH:4]SN1>>C=CN(O)[C@H:2]([CH3:1])[C@@H:4]1C=[C:3](O)NS1
broken C3–H5; formed C1–H5, C2–C4
ΔE = -26.6 kcal/mol

C1=CC([OH:3])NS1.C=CN(O)[CH:2]=[CH2:1]>>C=CN(O)[CH2:2][CH2:1][O:3]C1C=CSN1
broken O3–H4; formed C1–O3, C2–H4
ΔE = -12.2 kcal/mol


C=CC(O)[CH:2]=[CH2:3].CCC(C)(S)[SH:1]>>C=C[C@H](O)[C@H:2]([S:1][C@@](C)(S)CC)[CH3:3]
broken S1–H4; formed S1–C2, H4–C3
ΔE = -26.5 kcal/mol

C=CC(O)[CH:2]=[CH2:3].CCC(C)(S)[SH:1]>>C=C[C@H](O)[CH2:2][CH2:3][S:1][C@@](C)(S)CC
broken S1–H4; formed S1–C3, H4–C2
ΔE = -24.2 kcal/mol


ON1C[CH2:1][C:2]1=S.OP1CCC[NH:3]1>>ON(C[CH3:1])[C:2](=S)[N:3]1CCCP1O
broken C1–C2, N3–H4; formed C1–H4, C2–N3
ΔE = -32.4 kcal/mol

C1C[P:5]([OH:4])[NH:6]C1.S=[C:3]1N([OH:1])C[CH2:2]1>>C1C[P:5]=[N:6]C1.[OH2:4].[S+]#[C:3]N(C[CH3:2])[O-:1]
broken O1–H7, C2–C3, O4–P5, N6–H8; formed C2–H8, H7–O4
ΔE = 61.2 kcal/mol

OP1CCC[NH:4]1.S=[C:3]1N([OH:1])C[CH2:2]1>>OP1CCC[NH:4]1.[S+]#[C:3]N(C[CH3:2])[O-:1]
broken O1–H5, C2–C3, N4–H6; formed C2–H6, H5–N4
ΔE = 23.3 kcal/mol


CC/C(=N/[CH:2](C)[OH:3])[SH:1]>>CCC(/N=[CH:2]/C)=[S:1].[OH2:3]
broken S1–H4, C2–O3; formed O3–H4
ΔE = 10.4 kcal/mol

CC/C(=N/[CH:2](C)[OH:3])[SH:1]>>CCC(/N=[CH:2]\C)=[S:1].[OH2:3]
broken S1–H4, C2–O3; formed O3–H4
ΔE = 11.6 kcal/mol

CC/[C:1]([SH:2])=[N:3]/[CH:4](C)[OH:5]>>CC[C:1]#[N:3].C[CH:4]=[O:5].[SH2:2]
broken C1–S2, N3–C4, O5–H6; formed S2–H6
ΔE = 18.6 kcal/mol

CC/C(S)=[N:1]/[CH:2](C)[OH:3]>>CCC(S)=[NH:1].C[CH:2]=[O:3]
broken N1–C2, O3–H4; formed N1–H4
ΔE = 14.0 kcal/mol

CC/C(=N/[CH:2](C)O)[SH:1]>>CCC(/N=[C:2](/C)O)=[S:1].[H:3][H:4]
broken S1–H3, C2–H4; formed H3–H4
ΔE = 14.1 kcal/mol

CC/C(=N/[CH:2](O)[CH3:3])[SH:1]>>CCC(/N=[CH:2]\O)=[S:1].[CH4:3]
broken S1–H4, C2–C3; formed C3–H4
ΔE = 5.6 kcal/mol


C[N:1](O)[C:2]1(C)C[NH:3]1>>C[C:2]1=[N:3]C1.C[NH:1]O
broken N1–C2, N3–H4; formed N1–H4
ΔE = 27.3 kcal/mol